Loss of hydrogen fluoride: 8 computed examples (gas phase, electronic energies; products apart; closed-shell steps only; ±0.03 eV)

(barrier, reaction energy; eV)
CO/C=C(/C)C(N)F | CO/C=C(/C)C=N.F | 1.58 | 0.45
CCC(F)(CCBr)NO | CC/C(CCBr)=N/O.F | 1.85 | 0.13
CC=C=NC(F)S | CC=C=NC=S.F | 2.02 | 0.36
CCC(F)(CCBr)NO | CC/C(CCBr)=N\O.F | 2.10 | 0.14
FC1C=C([SiH3])CCC1 | F.[SiH3]C1=CCCC=C1 | 2.66 | 0.51
CC(F)C(=N)S | C=CC(=N)S.F | 2.79 | 0.62
C[SiH2]C(F)=S | C[SiH]=C=S.F | 2.84 | 1.55
O=C(F)SC1(F)CSC1 | F.O=C(F)SC1=CSC1 | 2.87 | 0.60